Calculated start, saddle point and product (gas phase, no zero-point energy; ±0.6 kcal/mol)

COCOCCF → C=COCOC.F (loss of hydrogen fluoride)

16
reactant, positions in Å
C -0.1 -1.1 -1.0
O 0.1 0.1 -0.5
C -1.1 0.7 0.0
O -0.9 1.9 0.6
C -0.1 1.8 1.8
C 1.2 -1.7 -1.4
F 1.9 -2.0 -0.3
H -0.8 -1.1 -1.9
H -0.6 -1.8 -0.3
H -1.8 0.9 -0.8
H -1.5 -0.0 0.8
H 0.9 1.5 1.6
H -0.5 1.1 2.5
H -0.0 2.8 2.2
H 1.1 -2.6 -2.0
H 1.8 -1.0 -2.0

16
transition state, 65.1 kcal/mol above the reactant
C -0.1 -1.0 -1.2
O -0.0 0.3 -0.8
C -1.1 0.7 -0.0
O -0.9 2.0 0.5
C 0.0 2.0 1.5
C 1.1 -1.7 -1.3
F 0.8 -2.7 0.3
H -0.9 -1.2 -1.9
H -0.1 -1.8 -0.2
H -2.0 0.8 -0.7
H -1.3 -0.0 0.7
H 1.0 1.7 1.1
H -0.2 1.2 2.3
H 0.1 3.0 2.0
H 1.2 -2.6 -1.9
H 2.0 -1.2 -0.9

16
product, +4.2 kcal/mol relative to the reactant
C 0.1 -0.8 -1.4
O 0.2 0.3 -0.7
C -1.1 0.7 -0.1
O -1.0 1.9 0.5
C -0.1 2.0 1.6
C 1.2 -1.6 -1.7
F 0.3 -2.4 1.2
H -0.9 -1.2 -1.7
H 0.5 -2.2 0.3
H -1.9 0.7 -0.8
H -1.3 -0.1 0.7
H 0.9 1.8 1.3
H -0.4 1.2 2.3
H -0.2 3.0 2.0
H 1.1 -2.4 -2.3
H 2.2 -1.3 -1.4

Changing bonds at start, saddle and product (Å; atoms numbered as listed): C1-H9 1.10, 1.31, 2.23; C6-F7 1.38, 1.92, 3.12; F7-H9 2.55, 1.34, 0.93


NNC(CO)OCCBr → NN/C=C\O.OCCBr

20
reactant, positions in Å
N -0.5 2.5 -0.6
N -1.4 1.4 -0.2
C -0.8 0.1 -0.4
C -1.8 -1.0 -0.1
O -2.4 -0.8 1.2
O 0.4 0.0 0.4
C 1.3 -1.0 0.1
C 2.7 -0.6 0.5
Br 3.4 0.8 -0.6
H 0.4 2.2 -0.4
H -0.6 2.6 -1.6
H -1.6 1.5 0.7
H -0.5 -0.0 -1.4
H -1.3 -2.0 -0.0
H -2.5 -1.0 -0.9
H -3.1 -0.2 1.1
H 1.3 -1.3 -0.9
H 1.0 -1.9 0.7
H 3.4 -1.5 0.4
H 2.7 -0.3 1.6

20
transition state, 52.7 kcal/mol above the reactant
N 0.0 2.5 0.1
N -1.2 1.7 0.0
C -1.2 0.6 -0.7
C -2.1 -0.5 -0.4
O -3.0 -0.2 0.6
O 0.3 -0.8 0.4
C 1.4 -1.7 0.3
C 2.7 -0.9 0.4
Br 2.9 0.5 -0.9
H 0.8 1.8 0.2
H 0.1 3.0 -0.7
H -1.8 1.7 0.8
H -0.5 0.5 -1.5
H -1.1 -1.0 0.1
H -2.5 -1.1 -1.2
H -3.9 0.0 0.2
H 1.4 -2.1 -0.7
H 1.4 -2.5 1.0
H 3.6 -1.6 0.3
H 2.8 -0.4 1.4

20
product, +11.4 kcal/mol relative to the reactant
N -0.0 2.4 0.2
N -1.3 1.9 -0.2
C -1.4 0.8 -1.0
C -2.3 -0.2 -0.8
O -3.2 -0.1 0.2
O 0.5 -0.6 1.0
C 1.3 -1.6 0.5
C 2.8 -1.1 0.5
Br 3.0 0.3 -0.8
H 0.6 1.7 0.3
H 0.3 3.0 -0.6
H -1.9 1.8 0.7
H -0.7 0.7 -1.8
H -0.3 -0.6 0.4
H -2.4 -1.0 -1.5
H -3.6 -1.0 0.3
H 1.0 -1.9 -0.5
H 1.3 -2.5 1.2
H 3.5 -1.9 0.3
H 3.0 -0.7 1.4

Changing bonds at start, saddle and product (Å; atoms numbered as listed): C3-O6 1.43, 2.38, 3.05; C4-H14 1.09, 1.24, 2.37; O6-H14 2.64, 1.44, 0.96


NC(=O)/C=C/C(C=O)C=O → NC(=O)C/C=C\C=O.[C-]#[O+] (loss of carbon monoxide)

17
reactant, positions in Å
C -0.0 0.3 0.8
C -0.2 -0.8 0.1
C -0.2 -0.9 -1.4
C 1.2 -0.8 -1.9
O 1.7 -1.6 -2.6
C 0.0 0.2 2.3
N 0.1 1.4 2.9
O -0.0 -0.8 2.9
C -1.0 0.2 -2.1
O -0.9 1.4 -1.8
H 0.1 1.3 0.3
H -0.3 -1.7 0.6
H -0.6 -1.8 -1.7
H 1.7 0.2 -1.6
H 0.1 1.4 3.9
H 0.1 2.3 2.4
H -1.6 -0.1 -3.0

17
transition state, 38.9 kcal/mol above the reactant
C -0.1 0.3 0.6
C -0.7 -0.9 0.0
C -0.9 -1.0 -1.3
C 1.3 -0.6 -1.5
O 2.2 -1.1 -2.0
C 0.3 0.2 2.0
N 0.7 1.4 2.6
O 0.4 -0.8 2.6
C -1.1 0.2 -2.2
O -0.9 1.3 -1.9
H -0.3 1.3 0.2
H -0.7 -1.7 0.7
H -1.1 -1.9 -1.7
H 1.1 0.1 -0.4
H 0.9 1.4 3.6
H 0.4 2.3 2.2
H -1.4 -0.1 -3.2

17
product, -5.9 kcal/mol relative to the reactant
C -0.1 0.4 0.6
C -0.6 -0.9 0.0
C -1.0 -1.1 -1.3
C 2.5 -0.5 -1.8
O 2.5 -1.1 -2.7
C 0.2 0.2 2.1
N 0.5 1.4 2.7
O 0.2 -0.8 2.7
C -1.0 -0.0 -2.3
O -0.7 1.1 -2.1
H -0.9 1.2 0.5
H -0.6 -1.7 0.7
H -1.4 -2.0 -1.6
H 0.8 0.7 0.1
H 0.8 1.4 3.6
H 0.6 2.3 2.2
H -1.4 -0.3 -3.3

Changing bonds at start, saddle and product (Å; atoms numbered as listed): C3-C4 1.53, 2.22, 3.57; C4-H14 1.10, 1.30, 2.78; C1-H14 2.97, 1.55, 1.09